Loss of ethane, calculated (electronic energies, gas phase; closed-shell steps only; machine-learned potential)

barrier in kJ/mol
CC/C(CS)=N\C>>C/N=C1/CS1.CC  323 ± 2
CCC/N=C(/F)C/C=N\C=N>>C=N/C(F)=C\C=N/C=N.CC  326 ± 3
CC[C@](C)(S)[C@H](C)C(=S)OC>>CC.COC(=S)C(C)C(C)=S  332 ± 3
CCC(C)(PC(C)=S)C(C)C>>CC.CC(=S)/P=C(\C)C(C)C  341 ± 3
CC/C(=C\N)C(O)CC>>CC.CC/C(C=O)=C\N  355 ± 3
CCC=C=CO>>C#CC=O.CC  360 ± 1
CCO[C@H](OP)[C@H](C)CC>>CC.CCC(C)C(=O)OP  372 ± 9
CCC(O)(O)O/C(C)=N/C>>C/N=C(\C)OC(=O)O.CC  384 ± 3
CC[Si](C)(C)Cl>>C=[Si](C)Cl.CC  397 ± 2
CCC(C)(N)C1(C)CC1>>CC.CC(=N)C1(C)CC1  403 ± 3
C=C(CC)N[SiH3]>>C=C=N[SiH3].CC  428 ± 2
CCC(C)(C)C[SiH3]>>CC.CC(C)=C[SiH3]  429 ± 2